Easiest reactions found, calculated (gas phase, electronic energies; relative to separate molecules; products apart, ions in contact; closed-shell steps only; from a machine-learned potential)

Reactions of CO[C@]1(C)SC[C@@H]1S
* C=C(OC)C(S)CS, barrier 46.4 ± 0.6 kcal/mol, reaction energy 3.5 ± 0.6 kcal/mol
* C=S.CO/C(C)=C\S, barrier 51.1 ± 0.6 kcal/mol, reaction energy 33.1 ± 0.6 kcal/mol  (retro-[2+2] cycloaddition)
* C/[O+]=C(\C)C(S)C[S-], barrier 59.1 ± 2.1 kcal/mol, reaction energy 45.7 ± 2.1 kcal/mol  (ring opening)
* C=CS.COC(C)=S, barrier 63.4 ± 0.6 kcal/mol, reaction energy 14.0 ± 0.6 kcal/mol  (retro-[2+2] cycloaddition)
* COC(C)(C=S)SC, barrier 77.6 ± 0.6 kcal/mol, reaction energy 7.3 ± 0.6 kcal/mol
* CO[C@@H]1CSC[C@@H]1S, barrier 81.3 ± 0.6 kcal/mol, reaction energy -9.1 ± 0.6 kcal/mol
* COC1(C)C=CS1.S, barrier 82.2 ± 0.6 kcal/mol, reaction energy 25.5 ± 0.6 kcal/mol  (loss of hydrogen sulfide)

Reactions of C[C@H](S)[C@H](C)[SiH2]N
* C/C=C(\C)[SiH2]N.S, barrier 63.6 ± 0.5 kcal/mol, reaction energy 18.2 ± 0.5 kcal/mol  (loss of hydrogen sulfide)
* C.CC(C=S)[SiH2]N, barrier 88.4 ± 2.1 kcal/mol, reaction energy 16.4 ± 0.5 kcal/mol  (loss of methane)

Reactions of C/C(C=O)=N\O.C=C1CC1=C=S
* C[C@@](C=O)(N=O)[C@@]1(C)CC1=C=S, barrier 35.0 ± 0.8 kcal/mol, reaction energy -12.8 ± 0.8 kcal/mol  (addition)
* CC1(C=O)C(=S)C2=C(C2)CN1O, barrier 39.3 ± 2.2 kcal/mol, reaction energy -6.6 ± 0.8 kcal/mol  ([4+2] cycloaddition)
* C/C(=N\O)C(=O)CC1=C(C=S)C1, barrier 46.5 ± 0.8 kcal/mol, reaction energy -26.4 ± 0.8 kcal/mol  (addition)

Reactions of N/N=C\CC1=CC1O
* C=C(C=O)C/C=N\N, barrier 38.0 ± 0.6 kcal/mol, reaction energy -39.4 ± 0.6 kcal/mol
* N/N=C\C/C=C/C=O, barrier 40.0 ± 0.6 kcal/mol, reaction energy -38.2 ± 0.6 kcal/mol
* N/N=C\C/C=C\C=O, barrier 80.7 ± 0.6 kcal/mol, reaction energy -37.1 ± 0.6 kcal/mol

Reactions of C[C@H]1O[C@H]1OC=S
* CC(C=O)SC=O, barrier 26.4 ± 0.5 kcal/mol, reaction energy -29.1 ± 0.5 kcal/mol
* C[C@H]1O[C@H]1SC=O, barrier 44.7 ± 0.5 kcal/mol, reaction energy -7.1 ± 0.5 kcal/mol  ([1,3] shift of a group)
* C/C=C\OSC=O, barrier 48.5 ± 2.1 kcal/mol, reaction energy -0.8 ± 0.5 kcal/mol
* CC(C=O)OC=S, barrier 52.7 ± 0.5 kcal/mol, reaction energy -18.2 ± 0.5 kcal/mol
* C=CC(O)OC=S, barrier 59.2 ± 0.5 kcal/mol, reaction energy -13.3 ± 0.5 kcal/mol
* CCC(=O)OC=S, barrier 63.1 ± 2.1 kcal/mol, reaction energy -32.9 ± 0.5 kcal/mol
* CC(C=S)OC=O, barrier 68.7 ± 0.5 kcal/mol, reaction energy -25.1 ± 0.5 kcal/mol

Reactions of FC(CS)CS.FOCOOCl
* F.FC(C=[SH+])CS.[O-]COOCl, barrier 44.9 ± 2.2 kcal/mol, reaction energy -0.8 ± 2.2 kcal/mol  (loss of hydrogen fluoride)

Reactions of CC(Br)N1COC1
* C/C=N/COCBr, barrier 43.2 ± 0.5 kcal/mol, reaction energy -9.6 ± 0.5 kcal/mol
* C/C=N\COCBr, barrier 45.1 ± 0.6 kcal/mol, reaction energy -7.3 ± 0.5 kcal/mol
* C=NC(C)Br.C=O, barrier 45.7 ± 0.5 kcal/mol, reaction energy 5.4 ± 0.5 kcal/mol  (retro-[2+2] cycloaddition)
* CC1COCN1Br, barrier 69.3 ± 0.5 kcal/mol, reaction energy 1.0 ± 0.5 kcal/mol
* CO/C=N/C(C)Br, barrier 70.4 ± 0.5 kcal/mol, reaction energy -19.7 ± 0.5 kcal/mol
* Br.C=CN1COC1, barrier 77.7 ± 0.5 kcal/mol, reaction energy 24.9 ± 0.5 kcal/mol  (loss of hydrogen bromide)

Reactions of NC1CSNO1.O=CSC1CC1
* N[C@H]1CSN([C@H](O)SC2CC2)O1, barrier 35.2 ± 0.9 kcal/mol, reaction energy -6.2 ± 0.8 kcal/mol  (addition)
* O[C@H](N[C@@H]1CSNO1)SC1CC1, barrier 40.8 ± 0.8 kcal/mol, reaction energy -4.6 ± 0.8 kcal/mol  (addition)
* O=CNC1CSNO1.SC1CC1, barrier 40.9 ± 0.9 kcal/mol, reaction energy -6.0 ± 0.8 kcal/mol